Calculated barriers (gas phase, electronic energies; closed-shell steps only; machine-learned potential, ±1.5 kJ/mol)

{"reactant": "C[C@@H]1[C@@H](C)CCC[C@H]1O", "reactions_kj_mol": [{"product": "CC1=CCCCC1C.O", "barrier": 311, "type": "loss of water"}, {"product": "CCC[C@H](C)[C@@H](C)C=O", "barrier": 376}, {"product": "CCC(C)CCCC=O", "barrier": 377}]}